[1,5] hydrogen shift, calculated (electronic energies, gas phase; closed-shell steps only; from a machine-learned potential, ±0.02 eV)

(barrier, reaction energy; eV)
CN/C(Br)=N\C=O>>C/N=C(Br)/N=C\O  0.29  0.18
C[S+](C)CC(=O)C=[N+]([O-])[O-]>>[CH2-][S+](C)CC(=O)C[N+](=O)[O-]  1.28  0.72
C/C(C=O)=C/C(N)Cl>>CC(/C=C(/N)Cl)=C/O  1.66  0.31
CC1CC2=C(C2)N=N1>>CC1C=C2CC2=NN1  1.78  -0.31
N#C/C(F)=C(\O)OC(=O)Cl>>N=C=C(F)C(=O)OC(=O)Cl  1.90  0.32
N#Cc1[nH]cc(Br)c1C#N>>N#CC1=NCC(Br)=C1C#N  2.28  0.78
CC=C=N/C(Br)=C/C>>CC#C/N=C(/Br)CC  2.44  0.26
CC1=C(C(N)=S)SOC1>>CC1=COS/C1=C(\N)S  2.51  0.38
C=C1COC(CF)C=N1>>CC1=NC=C(CF)OC1  2.51  -0.38
COC[N+]#C/C=C/[SiH3]>>C/[O+]=C/N=C=CC[SiH3]  2.79  0.26
C/C=C(/C#CO)OCO>>C=CC(=C=CO)OCO  2.88  -0.33
NC(N)=C1C=C(O)CNC1>>N=C(N)C1=CC(O)CNC1  2.91  -0.24
S=C(Cl)C1=CCC1>>S/C(Cl)=C1\C=CC1  2.96  0.45
C/C(O)=C\C(=O)CN>>CC(=O)/C=C(/O)CN  3.02  -0.17
N/C=C1/C=NCCN1>>N=CC1=CNCCN1  3.44  -0.03